Lowest calculated barriers found (electronic energies, gas phase; products apart; closed-shell steps only; machine-learned potential)

Reactions of Nc1ccc(CC(=O)NCC2CO2)cc1
* CC(=O)CNC(=O)Cc1ccc(N)cc1, activation energy 62.2 ± 2.3 kcal/mol, ΔE = -28.2 ± 1.1 kcal/mol
* Nc1ccc(CC(=O)N/C=C\CO)cc1, activation energy 63.8 ± 1.1 kcal/mol, ΔE = -13.5 ± 1.1 kcal/mol
* Nc1ccc(CC(=O)NCCC=O)cc1, activation energy 63.8 ± 2.3 kcal/mol, ΔE = -20.5 ± 1.1 kcal/mol
* Cc1ccc(N)cc1.O=C=NCC1CO1, activation energy 88.0 ± 1.1 kcal/mol, ΔE = +20.5 ± 1.1 kcal/mol


Reactions of CCCBC(Cl)C(N)=O
* CCCB/C(Cl)=C(/N)O, activation energy 47.2 ± 0.6 kcal/mol, ΔE = +4.6 ± 0.6 kcal/mol
* CCCB(Cl)CC(N)=O, activation energy 48.1 ± 0.7 kcal/mol, ΔE = -39.2 ± 0.6 kcal/mol
* CCCBC(Cl)C(=N)O, activation energy 49.9 ± 0.6 kcal/mol, ΔE = +12.7 ± 0.6 kcal/mol
* CCCB/C(Cl)=C(\[NH3+])[O-], activation energy 61.4 ± 0.6 kcal/mol, ΔE = +25.8 ± 0.6 kcal/mol
* CCCBCCl.N=C=O, activation energy 79.6 ± 0.7 kcal/mol, ΔE = +17.7 ± 0.6 kcal/mol


Reactions of CC1=CCC(N)C(C)=C1
* CC1=CC(C)=C(N)CC1, activation energy 44.5 ± 0.6 kcal/mol, ΔE = -4.4 ± 0.6 kcal/mol
* CC1=C[C@@H](C)[C@H](N)C=C1, activation energy 46.4 ± 0.6 kcal/mol, ΔE = +2.5 ± 0.6 kcal/mol
* C=C/C(C)=C\C(C)=C/N, activation energy 52.0 ± 0.6 kcal/mol, ΔE = +16.1 ± 0.6 kcal/mol
* CC1=C[C@@H](C)[C@]2(N)C[C@H]12, activation energy 59.1 ± 0.6 kcal/mol, ΔE = +13.9 ± 0.6 kcal/mol
* CC1=C[C@@H](C)[C@@]2(N)C[C@@H]12, activation energy 62.7 ± 0.7 kcal/mol, ΔE = +12.4 ± 0.6 kcal/mol
* CC1=C[C@@]2(C)[C@H](N)[C@H]2C1, activation energy 70.0 ± 0.7 kcal/mol, ΔE = +12.5 ± 0.6 kcal/mol
* C=C1C=C(C)CCC1N, activation energy 70.1 ± 0.6 kcal/mol, ΔE = -0.2 ± 0.6 kcal/mol
* C=CC(C)/C=C(/C)C=N, activation energy 73.0 ± 0.7 kcal/mol, ΔE = +20.8 ± 0.6 kcal/mol


Reactions of C=C1C[C@@]12C[C@@H]2Cl
* ClC1CC2=C(C2)C1, activation energy 59.4 ± 2.1 kcal/mol, ΔE = +8.4 ± 0.5 kcal/mol


Reactions of CCC(BS)/C(C)=C/CO
* CC[C@@H]1BS[C@@H](CO)[C@@H]1C, activation energy 56.5 ± 0.7 kcal/mol, ΔE = -19.2 ± 0.7 kcal/mol
* C=CC(=C)C(BS)CC.O, activation energy 63.2 ± 0.7 kcal/mol, ΔE = +9.1 ± 0.7 kcal/mol
* CC[C@@H](BS)[C@H](C)[C@H]1CO1, activation energy 75.4 ± 0.7 kcal/mol, ΔE = +11.5 ± 0.7 kcal/mol
* C=C=C(C)C(BS)CC.O, activation energy 79.3 ± 0.7 kcal/mol, ΔE = +20.8 ± 0.7 kcal/mol


Reactions of FCC1=CCN=CS1
* C#N.C=CC(=S)CF, activation energy 38.7 ± 0.6 kcal/mol, ΔE = +25.7 ± 0.6 kcal/mol
* C#CCF.C=NC=S, activation energy 73.7 ± 0.6 kcal/mol, ΔE = +62.2 ± 0.6 kcal/mol
* FCC(=S)C1C=NC1, activation energy 78.0 ± 0.6 kcal/mol, ΔE = +28.5 ± 0.6 kcal/mol
* C=C1C=CN=CS1.F, activation energy 78.4 ± 0.6 kcal/mol, ΔE = +4.4 ± 0.6 kcal/mol
* F/C=C1/SCN2CC12, activation energy 82.2 ± 0.6 kcal/mol, ΔE = +20.0 ± 0.6 kcal/mol
* F/C=C1\SCN2CC12, activation energy 85.0 ± 0.6 kcal/mol, ΔE = +19.9 ± 0.6 kcal/mol
* FCC1=CC=NCS1, activation energy 88.8 ± 0.6 kcal/mol, ΔE = -0.1 ± 0.6 kcal/mol
* FC/C=C/C=N\C=S, activation energy 96.9 ± 0.6 kcal/mol, ΔE = +16.0 ± 0.6 kcal/mol